Computed reactions, easiest found (electronic energies, gas phase; products apart, ions in contact; closed-shell steps only)

Reactions of Nc1ccc(-c2ccco2)s1
  N=C1CC=C(c2ccco2)S1   ΔE = 0.41 ± 0.03 eV   barrier 3.32 ± 0.03 eV
  N=C1C=CC(c2ccco2)S1   ΔE = 0.41 ± 0.03 eV   barrier 4.28 ± 0.03 eV

---

Reactions of FCc1ccc(C(F)F)s1
  F/C=C1\C=CC(CF)=[S+]1.[F-]   ΔE = 2.50 ± 0.03 eV   barrier 2.63 ± 0.03 eV
  F/C=C1\C=CC(C(F)F)S1   ΔE = 0.58 ± 0.03 eV   barrier 3.93 ± 0.03 eV
  F/C=C1/C=CC(C(F)F)S1   ΔE = 0.52 ± 0.03 eV   barrier 4.07 ± 0.03 eV
  FCC1C=CC(=C(F)F)S1   ΔE = 0.84 ± 0.03 eV   barrier 4.12 ± 0.03 eV
  FCC=C=CC(=S)C(F)F   ΔE = 1.99 ± 0.03 eV   barrier 4.44 ± 0.03 eV
  FCC(=S)C=C=CC(F)F   ΔE = 1.94 ± 0.03 eV   barrier 4.56 ± 0.03 eV

---

Reactions of C#CCc1ccc(C2CO2)s1
  C#CCc1ccc(CC=O)s1   ΔE = -0.96 ± 0.03 eV   barrier 2.10 ± 0.09 eV
  C#CCc1ccc(C(C)=O)s1   ΔE = -1.40 ± 0.03 eV   barrier 2.78 ± 0.09 eV

---

Reactions of CC(=O)Cc1ccc(NC(C)=O)s1
  CC(=O)CC1=CC/C(=N/C(C)=O)S1   ΔE = 0.60 ± 0.04 eV   barrier 3.34 ± 0.04 eV
  C=C=O.CC(=O)Cc1ccc(N)s1   ΔE = 1.76 ± 0.04 eV   barrier 3.44 ± 0.04 eV
  CC(=O)CC1=[S+]/C(=N/C(C)[O-])C=C1   ΔE = 3.39 ± 0.10 eV   barrier 3.46 ± 0.04 eV
  C=C=O.CC(=O)CC1=CCC(=N)S1   ΔE = 2.12 ± 0.04 eV   barrier 3.65 ± 0.04 eV
  C.CC(=O)Cc1ccc(N=C=O)s1   ΔE = 0.74 ± 0.04 eV   barrier 3.68 ± 0.04 eV

---

Reactions of CC(=O)c1ccc(C2CC2)s1
  C=CCc1ccc(C(C)=O)s1   ΔE = -0.21 ± 0.03 eV   barrier 2.67 ± 0.09 eV
  C=C(O)c1ccc(C2CC2)s1   ΔE = 0.60 ± 0.03 eV   barrier 2.90 ± 0.03 eV
  C=C=O.c1csc(C2CC2)c1   ΔE = 1.42 ± 0.03 eV   barrier 3.60 ± 0.04 eV
  CC(=O)C12C=CC(=CCC1)S2   ΔE = 1.96 ± 0.03 eV   barrier 3.95 ± 0.03 eV

---

Reactions of Oc1ccc(OC(F)(F)F)s1
  O=C1CC=C(OC(F)(F)F)S1   ΔE = -0.26 ± 0.03 eV   barrier 2.86 ± 0.03 eV
  O=C=C/C=C(\S)OC(F)(F)F   ΔE = 0.86 ± 0.03 eV   barrier 3.03 ± 0.03 eV
  OC(=S)C=C=COC(F)(F)F   ΔE = 1.25 ± 0.03 eV   barrier 3.75 ± 0.03 eV
  O=C1C=CC(OC(F)(F)F)S1   ΔE = -0.40 ± 0.03 eV   barrier 4.14 ± 0.03 eV

---

Reactions of COC(=O)c1ccc(N(C)C)s1
  C=O.CN(C)C1=CCC(=C=O)S1   ΔE = 2.65 ± 0.04 eV   barrier 3.63 ± 0.04 eV
  COC(=O)[C@H]1C=C[C@]2(CN2C)S1   ΔE = 1.36 ± 0.04 eV   barrier 4.06 ± 0.04 eV

---

Reactions of CC(C)c1ccc(S)s1
  CC(C)C1=C[C@H]2S[C@H]2S1   ΔE = 0.59 ± 0.03 eV   barrier 2.08 ± 0.03 eV
  CC(C)=C=CC=C(S)S   ΔE = 1.92 ± 0.03 eV   barrier 3.83 ± 0.03 eV
  CC(C)C=C=CC(=S)S   ΔE = 1.69 ± 0.03 eV   barrier 4.24 ± 0.03 eV